[1,3] hydrogen shift: 6 computed examples (gas phase, no zero-point energy; closed-shell steps only; from a machine-learned potential)

reaction energy in kJ/mol
NC1=NCOCC1SS | NC1=C(SS)COCN1 | 18 ± 3
NC/C=N/OC(=O)CF | N/C=C/NOC(=O)CF | 22 ± 3
C=NOC(=O)CC=O | C=NOC(=O)/C=C/O | 11 ± 2
CS(=O)CC(=O)O/N=C\c1cccs1 | C[S+](O)/C=C(\[O-])O/N=C\c1cccs1 | 56 ± 4
COCC(=O)O/N=C/C(C)=O | COCC(=O)ON=C=C(C)O | 106 ± 3
CC(=O)O/N=C\O | C=C(O)O/N=C\O | 96 ± 2